Computed reactions, easiest found (electronic energies, gas phase; reactants and products apart; closed-shell steps only)

# CC(=O)C1N=CSC1=S
→ C=C=O.Sc1cncs1: barrier 40 ± 1 kcal/mol, energy change +19 ± 1 kcal/mol  (loss of ketene)
→ CC(=O)c1ncsc1S: barrier 46 ± 1 kcal/mol, energy change -15 ± 1 kcal/mol
→ C/C(O)=C1\N=CSC1=S: barrier 50 ± 1 kcal/mol, energy change -16 ± 1 kcal/mol  ([1,3] hydrogen shift)
→ C=C=O.S=C1C=NCS1: barrier 54 ± 1 kcal/mol, energy change +25 ± 1 kcal/mol  (loss of ketene)

* * *

# C=CN(C)C.N#CCC(=O)O
→ CN(C)CCOC(=O)CC#N: barrier 44 ± 1 kcal/mol, energy change -12 ± 1 kcal/mol  (addition)
→ CCN(C)COC(=O)CC#N: barrier 83 ± 1 kcal/mol, energy change -15 ± 1 kcal/mol

* * *

# CCC(SC)C(S)=C=O
→ CC[C@@H](SC)[C@@H]1SC1=O: barrier 47 ± 1 kcal/mol, energy change -2 ± 1 kcal/mol
→ C=S.CC/C=C(\S)C=O: barrier 50 ± 1 kcal/mol, energy change +20 ± 1 kcal/mol
→ C=S.CC/C=C(/S)C=O: barrier 50 ± 1 kcal/mol, energy change +24 ± 1 kcal/mol
→ CCC(SC)C(=S)C=O: barrier 57 ± 2 kcal/mol, energy change -4 ± 1 kcal/mol  ([1,3] hydrogen shift)
→ C/C=C/C(S)=C=O.CS: barrier 62 ± 1 kcal/mol, energy change +25 ± 1 kcal/mol  (loss of methanethiol)
→ CS[C@@H]1CCC(=O)[C@H]1S: barrier 63 ± 1 kcal/mol, energy change -21 ± 1 kcal/mol
→ CSC1CCC(O)=C1S: barrier 73 ± 1 kcal/mol, energy change -15 ± 1 kcal/mol
→ C/C=C\SC.OC#CS: barrier 73 ± 1 kcal/mol, energy change +56 ± 1 kcal/mol

* * *

# O=C(Cl)OC(=S)C(O)Cl
→ O=C(Cl)OS[C]C(O)Cl: barrier 35 ± 1 kcal/mol, energy change +29 ± 1 kcal/mol  ([2,3] sigmatropic shift)
→ Cl.O=C1OC(=S)C(Cl)O1: barrier 37 ± 1 kcal/mol, energy change -8 ± 1 kcal/mol  (loss of hydrogen chloride)
→ Cl.O=CC(=S)OC(=O)Cl: barrier 41 ± 1 kcal/mol, energy change +11 ± 1 kcal/mol  (loss of hydrogen chloride)
→ O[C@@]1(Cl)OC(=S)[C@H](Cl)O1: barrier 46 ± 1 kcal/mol, energy change -2 ± 1 kcal/mol
→ O=C(O)Cl.O=C1SC1Cl: barrier 50 ± 1 kcal/mol, energy change +9 ± 1 kcal/mol
→ O=C(O)Cl.OC(Cl)=C=S: barrier 51 ± 1 kcal/mol, energy change +26 ± 1 kcal/mol

* * *

# CC#CCSS.O=C(Cl)CCl
→ C=C=C(CSS)C(O)(Cl)CCl: barrier 32 ± 1 kcal/mol, energy change -8 ± 1 kcal/mol  (addition)
→ CC(=C=CSS)C(O)(Cl)CCl: barrier 32 ± 1 kcal/mol, energy change -12 ± 1 kcal/mol  (addition)
→ C/C(Cl)=C(\CSS)C(=O)CCl: barrier 34 ± 1 kcal/mol, energy change -31 ± 1 kcal/mol
→ CC(=C=CSS)OC(Cl)CCl: barrier 43 ± 1 kcal/mol, energy change -3 ± 1 kcal/mol  (addition)
→ C/C=C(\CSS)O/C(Cl)=C\Cl: barrier 43 ± 1 kcal/mol, energy change -8 ± 1 kcal/mol  (addition)
→ C=C=C(CSS)OC(Cl)CCl: barrier 50 ± 1 kcal/mol, energy change +2 ± 1 kcal/mol  (addition)

* * *

# CC(C)(C)/C=C\CO
→ CC(C)(C)CC1CO1: barrier 72 ± 1 kcal/mol, energy change +6 ± 1 kcal/mol
→ C=C=CC(C)(C)C.O: barrier 78 ± 1 kcal/mol, energy change +17 ± 1 kcal/mol  (loss of water)
→ C=CC(C)(C)C.C=O: barrier 88 ± 1 kcal/mol, energy change +15 ± 1 kcal/mol  (loss of formaldehyde)

* * *

# CC(C)C[SiH]([SiH3])P
→ CC(C)C[SiH]=P.[SiH4]: barrier 61 ± 1 kcal/mol, energy change +33 ± 1 kcal/mol
→ CC(C)C.[SiH3][SiH]=P: barrier 68 ± 1 kcal/mol, energy change +29 ± 1 kcal/mol
→ C=CC.C[SiH]([SiH3])P: barrier 98 ± 1 kcal/mol, energy change +22 ± 1 kcal/mol  (loss of propene)

* * *

# C=CCSC(C)=S
→ C=C1SCCCS1: barrier 46 ± 1 kcal/mol, energy change -8 ± 1 kcal/mol
→ CC1SC=CCS1: barrier 58 ± 1 kcal/mol, energy change -9 ± 1 kcal/mol
→ C=C=C.CC(=S)S: barrier 60 ± 1 kcal/mol, energy change +37 ± 1 kcal/mol
→ C=CCC.S=C=S: barrier 90 ± 1 kcal/mol, energy change -2 ± 1 kcal/mol

* * *

# CC(=O)OCC(=O)O.F
→ CC(O)(F)OCC(=O)O: barrier 35 ± 1 kcal/mol, energy change +1 ± 1 kcal/mol  (addition)
→ CC(=O)F.O=C(O)CO: barrier 39 ± 1 kcal/mol, energy change +6 ± 1 kcal/mol
→ CC(=O)OCC(=O)F.O: barrier 41 ± 1 kcal/mol, energy change +7 ± 1 kcal/mol

* * *

# C=C(C)CC(=O)O.C=COC
→ C=C(CC(=O)O)CC(C)OC: barrier 38 ± 1 kcal/mol, energy change -22 ± 1 kcal/mol  (addition)
→ COCCC/C(C)=C\C(=O)O: barrier 38 ± 1 kcal/mol, energy change -23 ± 1 kcal/mol  (addition)
→ CO[C@@H]1CC[C@H](CC(=O)O)C1: barrier 75 ± 1 kcal/mol, energy change -36 ± 1 kcal/mol

* * *

# CC(=O)OCC(=O)O.O=[O+][O-]
→ CC(=O)OC(OOO)C(=O)O: barrier 26 ± 2 kcal/mol, energy change -43 ± 1 kcal/mol  (addition)
→ CC(=O)OCC1(O)OOOO1: barrier 29 ± 1 kcal/mol, energy change +19 ± 1 kcal/mol  ([3+2] cycloaddition)

* * *

# CCCC(C)(O)O/C=C\S
→ CCCC(C)=O.O=CCS: barrier 36 ± 1 kcal/mol, energy change +4 ± 1 kcal/mol
→ CCCC(C)=O.O/C=C\S: barrier 43 ± 1 kcal/mol, energy change +8 ± 1 kcal/mol
→ CCCC(C)(O)S/C=C\O: barrier 48 ± 1 kcal/mol, energy change -3 ± 1 kcal/mol
→ CCCC(C)(O)OCC=S: barrier 80 ± 1 kcal/mol, energy change +6 ± 1 kcal/mol
→ C.CCCC(=O)O/C=C\S: barrier 84 ± 1 kcal/mol, energy change -1 ± 1 kcal/mol  (loss of methane)
→ CC(=O)O/C=C\S.CCC: barrier 84 ± 1 kcal/mol, energy change +2 ± 1 kcal/mol